Computed reactions, easiest found (gas phase, no zero-point energy; relative to separate molecules; products in contact; from a machine-learned potential)

C=C1C=CN=N1.CN(C)PBr

| product | barrier (eV) | reaction energy (eV) |
|---|---|---|
| CC1=CC=[N+]=N1.CN(C)[P-]Br | 1.08 ± 0.09 | 0.47 ± 0.04 |

N=C1C=CC=C1.[SiH3]C/C=C\S

| product | barrier (eV) | reaction energy (eV) |
|---|---|---|
| NC1(C(C=S)C[SiH3])C=CC=C1 | 0.41 ± 0.03 | -0.68 ± 0.03 |
| N=C1C=CC[C@H]1[C@H](C=S)C[SiH3] | 1.42 ± 0.09 | -1.11 ± 0.03 |